Isomers by computed energy, kcal/mol (electronic energies, gas phase; best shapes found)

C=CC/C(=C/C)CO < C=C[C@]1(CO)C[C@@H]1C < C=CC1(CCC)CO1 < C[C@H]1C[C@]12CO[C@@H]2C
0.0, 4.3 ± 0.3, 8.4 ± 0.3, 14.1 ± 0.3

---

N=C1C(=O)[C@H]2CC[C@@H]1NC2 < N=CC(=O)C1CCC=NC1 < C=NC1CCCC(=O)C1=N < N=C(C=O)C1CC=CCN1 < NC(=C=O)C1CC=CCN1
0.0, 7.1 ± 0.7, 7.4 ± 0.7, 14.0 ± 0.7, 23.4 ± 0.7

---

BC(CS)COC(=O)CF < BC(CO)CSC(=O)CF < BC(CS)CO/C(O)=C\F
0.0, 6.3 ± 0.7, 31.6 ± 0.7

---

C#CC(=O)CCC=O < C#CC(=O)/C=C/CO < C=C=C1O/C1=C/CO
0.0, 11.2 ± 0.3, 52.5 ± 0.3

---

O=C(/C=C/CO)C(F)F < O/C=C/C=C(\O)C(F)F < O=C(CC1CO1)C(F)F < OC/C=C/C(O)=C(F)F < O/C(=C\C1CO1)C(F)F < O/C(=C/C1CO1)C(F)F < OCC=C=C(O)C(F)F
0.0, 0.1 ± 0.6, 12.4 ± 0.6, 13.8 ± 0.6, 14.9 ± 0.6, 20.2 ± 0.6, 24.2 ± 0.6

---

O=C/C=C/C(O)C(F)(F)F < O/C=C\C=C(\O)C(F)(F)F < O=CC[C@H]1O[C@@H]1C(F)(F)F < O/C=C\[C@H]1O[C@@H]1C(F)(F)F < O[C@H]([C@H]1C=CO1)C(F)(F)F
0.0, 7.1 ± 0.7, 14.2 ± 0.7, 17.6 ± 0.7, 25.9 ± 0.7

---

CN(C)C(O)/C=C/C(=O)Br < CN(C)[C@H]1O[C@@H]1/C=C(\O)Br < CN(C)C(O)C=C=C(O)Br
0.0, 26.2 ± 0.7, 35.8 ± 0.7

---

COC(=O)CC=S < COC1(C=S)CO1 < C=C/C(OC)=[O+]\[S-] < CO[C@]12C[C@H]1SO2
0.0, 42.3 ± 0.5, 50.8 ± 0.5, 61.3 ± 0.5

---

CC(=O)/C(=C/C=C/O)O[SiH3] < CC(=O)C(=O)/C=C/C(O)[SiH3] < CC(=O)/C(O)=C/C([SiH2-])C=[OH+]
0.0, 28.4 ± 0.7, 52.3 ± 0.7

---

O=C(/C=C/C(O)O)CF < O=C1C[C@H](C(O)O)[C@H]1F < OC(O)=C/C=C(/O)CF < OC(/C=C/C(O)O)=C/F < O=C(CF)C[C@H]1O[C@H]1O < OC(O)C1C=C(CF)O1
0.0, 0.8 ± 0.6, 4.9 ± 0.6, 10.3 ± 0.6, 13.2 ± 0.6, 24.8 ± 0.6